Loss of hydrogen cyanide, calculated barrier (gas phase, no zero-point energy; closed-shell steps only; machine-learned potential)

(barrier; kcal/mol)
C=C1C[C@H](CN)[C@@H]1C=N → C#N.CC1=CC(CN)C1: 42.8 ± 0.7
CC1(C=N)CCCN(O)C1=O → C#N.CC1=C(O)N(O)CCC1: 49.7 ± 0.8
CNC(F)COC=N → C#N.CNC(F)CO: 65.9 ± 0.6
C=CC(Br)N=C → C#N.C/C=C\Br: 49.7 ± 0.4
C=NC(OCCC)C(=C)Cl → C#N.CCCO/C=C(\C)Cl: 44.1 ± 0.7
N#CN/C=C\O → C#N.N=CC=O: 57.0 ± 2.0